Partners for C#CCC(=O)SC: lowest calculated barriers found (gas phase, electronic energies; reactants and products apart; from a machine-learned potential, ±0.8 kcal/mol)

| partner | products | barrier (kcal/mol) | reaction energy (kcal/mol) |
|---|---|---|---|
| furan | CSC(=O)CC1=C[C@@H]2C=C[C@H]1O2 | 27.3 | -15.0 |
| imidazole | CSC(=O)CC1=C[C@@H]2N=C[C@H]1N2 | 28.6 | -10.3 |
| formic acid | C=C(CC(=O)SC)OC=O | 30.3 | -28.4 |
| phosphaethene | CPC=C=CC(=O)SC | 13.2 | -36.4 |
| hydrogen bromide | C#CCC(O)(Br)SC | 18.2 | -1.5 |
| nitrone | CSC(=O)CC1=CCN(C)O1 | 12.6 | -48.6 |
| dimethylborane | C=C(CC(=O)SC)B(C)C | 4.8 | -50.9 |
| vinyl alcohol | C#C/C=C(\O)SC.CC=O | 24.2 | 2.5 |
| performic acid | C#CCC(=O)S(C)=O.O=CO | 13.8 | -37.4 |
| cyclopentadiene | C=C(CC(=O)SC)C1C=CC=C1 | 34.2 | -38.6 |